Computed reactions and barriers (electronic energies, gas phase; products apart; ±0.6 kcal/mol)

C=[C:1]([N:2]=[NH:3])[N:4](C)/C=C(\C)SC → C=[C-:1][NH+:4](C)/C=C(\C)SC.[N:2]#[N:3] (loss of nitrogen): broken C1–N2, N3–H5; formed N4–H5; activation energy 39.2 kcal/mol; ΔE = 7.5 kcal/mol

C=C(N=N)N(C)/C=[C:1](\[CH3:2])[S:3]C → C=C(N=N)N(C)C=[C:1]=[CH2:2].C[SH:3] (loss of methanethiol): broken C1–S3, C2–H4; formed S3–H4; activation energy 88.6 kcal/mol; ΔE = 36.3 kcal/mol

CO[C:1]1([OH:2])C(S)=[C:3]1O → CO[C:1](/C(S)=[CH:3]/O)=[O:2] (rearrangement): broken C1–C3, O2–H4; formed C3–H4; activation energy 19.0 kcal/mol; ΔE = -62.3 kcal/mol

CO[C:1]1([OH:2])C(O)=C1[SH:3] → CO[C:1]1=C(O)C1=[S:3].[OH2:2] (loss of water): broken C1–O2, S3–H4; formed O2–H4; activation energy 38.9 kcal/mol; ΔE = -0.2 kcal/mol

C[O:1][C:2]1([OH:3])C(O)=C1S → C[OH:1].OC1=C(S)[C:2]1=[O:3] (loss of methanol): broken O1–C2, O3–H4; formed O1–H4; activation energy 40.1 kcal/mol; ΔE = -0.1 kcal/mol

O[C:3]1([O:2][CH3:1])C(S)=[C:4]1O → O[C:3]1=C(S)[CH:4]1O.[CH2:1]=[O:2] (loss of formaldehyde): broken C1–H5, O2–C3; formed C4–H5; activation energy 49.7 kcal/mol; ΔE = 15.6 kcal/mol

N[C@H]1CO[C@H:1]([F:2])[NH:3]1 → NC1CO[CH:1]=[N:3]1.[FH:2] (loss of hydrogen fluoride): broken C1–F2, N3–H4; formed F2–H4; activation energy 36.0 kcal/mol; ΔE = 9.6 kcal/mol

F[C@H]1OC[C@H:2]([NH2:1])[NH:3]1 → FC(OC[CH:2]=[NH:1])[NH2:3] (rearrangement): broken N1–H4, C2–N3; formed N3–H4; activation energy 59.7 kcal/mol; ΔE = 10.1 kcal/mol

F[C@H:5]1[O:4][CH2:3][C@H:2]([NH2:1])[NH:6]1 → F[CH:5]=[O:4].[NH2:1][CH2:3][CH:2]=[NH:6] (fragmentation): broken N1–C2, C3–O4, C5–N6; formed N1–C3; activation energy 64.6 kcal/mol; ΔE = 16.1 kcal/mol

N[C@H]1C[O:1][C@H:2](F)[NH:3]1 → NC(C[OH:1])/[N:3]=[CH:2]/F (rearrangement): broken O1–C2, N3–H4; formed O1–H4; activation energy 71.3 kcal/mol; ΔE = 11.4 kcal/mol

N[C@@H]1N[C@@H:3]([F:4])[O:2][CH2:1]1 → NC(N[CH:3]=[O:2])[CH2:1][F:4] (rearrangement): broken C1–O2, C3–F4; formed C1–F4; activation energy 72.0 kcal/mol; ΔE = -6.8 kcal/mol

N[C@H:1]1[CH2:2]O[C@H](F)[NH:3]1 → N/[CH:1]=[CH:2]/OC(F)[NH2:3] (rearrangement): broken C1–N3, C2–H4; formed N3–H4; activation energy 73.1 kcal/mol; ΔE = 14.2 kcal/mol